Calculated barriers (electronic energies, gas phase; relative to separate molecules)

From F.O=[N+]([O-])/C=C\C(F)(F)F
* F/C=C\C(F)(F)F.O=NO, barrier 1.90 ± 0.03 eV
* O=N/C=C\C(F)(F)F.OF, barrier 3.84 ± 0.03 eV


From CCS/C(C)=C/F
* C=C.CC(=S)CF, barrier 2.10 ± 0.02 eV  (loss of ethylene)
* CCC(F)C(C)=S, barrier 3.12 ± 0.09 eV  ([1,3] shift of a group)
* C=C([CH-]F)[SH+]CC, barrier 3.63 ± 0.02 eV  ([1,3] hydrogen shift)
* CC#CF.CCS, barrier 3.94 ± 0.02 eV
* C=C=CF.CCS, barrier 4.05 ± 0.02 eV
* CC1(CF)CCS1, barrier 4.50 ± 0.02 eV


From C[C@H]1C(F)=C=N[C@@H]1ON
* C/C=C(\F)[C]/N=C\ON, barrier 0.72 ± 0.09 eV  (ring opening)
* C[C@@H]1C(ON)=N[C][C@H]1F, barrier 2.00 ± 0.09 eV  ([1,4] hydrogen shift)